Lowest calculated barriers found (electronic energies, gas phase; ±0.5 kcal/mol)

# C[C@H]1N2C[C@]12O
  C=N/C(O)=C/C   barrier 33 kcal/mol; ΔE = -29 kcal/mol
  C=NC(C)[C]O   barrier 37 kcal/mol; ΔE = 19 kcal/mol
  C=C(O)/N=C\C   barrier 38 kcal/mol; ΔE = -30 kcal/mol
  CC1NCC1=O   barrier 42 kcal/mol; ΔE = -29 kcal/mol
  C=CC1(O)CN1   barrier 71 kcal/mol; ΔE = -15 kcal/mol
  CC1C(=O)N1C   barrier 74 kcal/mol; ΔE = -18 kcal/mol